Loss of ethylene, calculated barrier and reaction energy (electronic energies, gas phase; products apart; closed-shell steps only; from a machine-learned potential, ±0.6 kcal/mol)

(barrier, reaction energy; kcal/mol)
CCNN(CC)SC → C=C.CCNNSC: 76.0, 22.4
CCC(=O)C(=S)SC → C=C.CSC(S)=C=O: 63.9, 41.8
CCOC(C)(C=N)CC(C)C → C=C.CC(C)CC(C)(O)C=N: 70.6, 13.4
CC/N=C(\F)N(CC)CO → C=C.CCN/C(F)=N/CO: 56.9, 24.7
CCO/C=C(\C)COCC → C=C.CCO/C=C(\C)CO: 71.6, 18.7
CCOC1=NN(C)C1(C)N → C=C.CN1N=C(O)C1(C)N: 67.5, 19.5